Loss of propene: 6 computed examples (gas phase, no zero-point energy; products apart, ions in contact; closed-shell steps only; machine-learned potential, ±0.5 kcal/mol)

(barrier, reaction energy; kcal/mol)
- CC(C)CC(=N)[O-] → C=C([NH-])O.C=CC: 62.6, 52.2
- CC(=O)NC(C)C → C=CC.CC(=N)O: 63.0, 32.6
- C/C=C(\N)C(C)C(C)C → C/C=C(\N)CC.C=CC: 58.5, 24.6
- C=CCP(C)OC(C)=O → C=CC.C=POC(C)=O: 48.4, 29.2
- CC(=O)NC(C)C → C=CC.CC(N)=O: 91.1, 22.0
- C=C(C)[SiH](S)CCl → C=CC.S=[SiH]CCl: 48.5, 28.8